Isomers by computed energy, kcal/mol (gas phase, electronic energies; best shapes found; from a machine-learned potential, ±0.6 kcal/mol)

C=C1CC(F)=C1C < C=C=C(C)C(=C)F < CC1=CC(F)=C1C
0.0, 5.3, 34.6

---

CC[SiH2]C(C#N)PC < CC[SiH2]/C(C=N)=P\C < CC[SiH2]/C(C=N)=P/C < CC[SiH2]C(=C=N)PC
0.0, 16.3, 17.5, 17.6